Calculated barriers (gas phase, electronic energies; relative to the pair in contact)

product, barrier (kcal/mol)

COCOCC(N)=O.[Cl-]
CO.N=C([O-])COCCl	39 ± 1
COCCl.NC(=O)C[O-]	41 ± 1
COC[O-].NC(=O)CCl	45 ± 1
C=C(N)[O-].COC=O.Cl	72 ± 2
CCl.NC(=O)COC[O-]	72 ± 1

COCOCC(=O)OC.[CH2-]C#N
CC#N.COCO/C=C(/[O-])OC	11 ± 1
CC#N.CO[CH-]OCC(=O)OC	30 ± 1

CC#CCOCOC.[CH2-]C#N
COCOC/[C-]=C(/C)CC#N	12 ± 1
C/[C-]=C(\CC#N)COCOC	15 ± 1
CC#CCCC#N.COC[O-]	25 ± 1
CC#CCOC[O-].CCC#N	26 ± 1
C=C=NC.CC#CCOC[O-]	36 ± 1

COCOCc1ccc(Cl)cc1.[CH2-]C#N
COCOCC1=C[CH-]C(Cl)=CC1CC#N	11 ± 1
CC#N.COCO[CH-]c1ccc(Cl)cc1	18 ± 1
CC#N.COCOCc1[c-]cc(Cl)cc1	21 ± 1
COCCC#N.[O-]Cc1ccc(Cl)cc1	33 ± 1

COCOCCl.[F-]
COCOCF.[Cl-]	11 ± 1
C=O.COCF.[Cl-]	22 ± 1
C=O.C=O.CF.[Cl-]	30 ± 1
COC[O-].FCCl	42 ± 1
F.O=COCCl.[CH3-]	66 ± 2

COCOCOC(C)=O.[OH-]
COCO[CH-]OC(C)=O.O	6 ± 1
C=O.CC(=O)[O-].COCO	20 ± 1
C.C=C([O-])OCOC=O.O	42 ± 2

COCOC[Si](C)(C)C.[OH-]
O.[CH2-][Si](C)(C)COCOC	12 ± 1
COCO[CH-][Si](C)(C)C.O	16 ± 1

COCOCc1ccncc1.[OH-]
COCOC=C1C=C[N-]C=C1.O	11 ± 1

COCOCC(C)=O.[OH-]
C=C([O-])COCOC.O	1 ± 1
COCO/C=C(\C)[O-].O	3 ± 1

COCOC[N+](=O)[O-].C[O-]
CO.COCOC=[N+]([O-])[O-]	1 ± 1
COCOCOC.O=N[O-]	10 ± 1

COCOCC=O.C[O-]
CO.COCO/C=C\[O-]	2 ± 1
CO.COCOC[C-]=O	21 ± 1
COCOC.O=CC[O-]	30 ± 1

COCOCc1cccs1.C[O-]
CO.COCOCc1[c-]ccs1	11 ± 1
CO.COCO[CH-]c1cccs1	15 ± 1
COC.[O-]COCc1cccs1	31 ± 1
CO.[O-]CCOCc1cccs1	62 ± 1